Calculated relative energies of isomers, eV (gas phase, no zero-point energy; best shapes found; from a machine-learned potential, ±0.02 eV)

| isomer | energy |
|---|---|
| O=C1CC(=O)ON1 | 0.00 |
| O=COC1NC1=O | 0.58 |
| N=C1OC1OC=O | 0.74 |
| O=C1CONC1=O | 1.14 |
| O=C1NOC=CO1 | 1.22 |
| O=C1NO[C@@H]2O[C@H]12 | 1.80 |
| OC1=NO[C@@H]2O[C@H]12 | 1.91 |
| OC1=C2OC2ON1 | 4.34 |

| isomer | energy |
|---|---|
| CC(F)C1=NCCCC1 | 0.00 |
| C/C(F)=C1/CCCCN1 | 0.27 |
| C=CCCC(=N)C(C)F | 0.74 |
| C=CCC/C(N)=C(/C)F | 0.95 |
| C/C(F)=C1/[CH-]CCC[NH2+]1 | 3.07 |